Isomers, calculated energies in eV (gas phase, electronic energies; best shapes found; machine-learned potential, ±0.03 eV)

| isomer | energy |
|---|---|
| S=C1C=CC(OCl)O1 | 0.00 |
| O=C(CC=C=S)OCl | 0.13 |
| O=C/C=C\C(=S)OCl | 0.49 |

---

| isomer | energy |
|---|---|
| O=C(Br)[C@H]1OCC[C@H](S)C1=O | 0.00 |
| O=C(Br)[C@H]1OCC[C@@H](O)C1=S | 0.28 |
| O=C(Br)[C@H]1OCC=C[C@]1(O)S | 0.48 |
| O=C(Br)C1OCCCOC1=S | 0.58 |
| O=C(Br)[C@H]1OCC[C@H]2O[C@]21S | 0.78 |
| O=C(Br)COCCC1OC1=S | 1.39 |
| O=CC[C@H]1O[C@@]1(S)/C=C(\O)Br | 1.41 |
| O/C(Br)=C1/OCC[C@H]2O[C@@]12S | 1.55 |
| O[C@]1(Br)S[C@@]23O[C@@H]2CCO[C@@H]31 | 1.76 |
| O/C(Br)=C/OCCC1OC1=S | 2.34 |

---

| isomer | energy |
|---|---|
| CC(C)(C)C(S)NN | 0.00 |
| CC(NN)C(C)(C)S | 0.11 |
| CC(C)(C)C([S-])[NH2+]N | 0.75 |
| CC(C)(C)[C-](S)N[NH3+] | 2.73 |

---

| isomer | energy |
|---|---|
| C=CC(=C)BOC | 0.00 |
| C=C(CC)B1CO1 | 0.35 |
| C=CC(C)=BOC | 1.00 |
| C=C1B(OC)C1C | 1.16 |